Calculated reactions and barriers (gas phase, no zero-point energy; reactants and products apart; closed-shell steps only)

reactant: CC/[CH:4]=C/[N:3](S)[N:2]=[CH2:1]
product: CC[CH2:4]/C=[N:3]/S.[CH:1]#[N:2]
bonds: broken C1–H5, N2–N3; formed C4–H5
barrier: 155 ± 3 kJ/mol
reaction energy: -72 ± 2 kJ/mol

reactant: CC/[CH:4]=C/[N:3](S)[N:2]=[CH2:1]
product: CC[CH2:4]/C=[N:3]\S.[CH:1]#[N:2]
bonds: broken C1–H5, N2–N3; formed C4–H5
barrier: 174 ± 3 kJ/mol
reaction energy: -72 ± 2 kJ/mol

reactant: C[CH2:4]/C=[CH:3]/N(S)[N:2]=[CH2:1]
product: C/[CH:4]=C\[CH:3]1N(S)[N:2]1[CH3:1]
bonds: broken C4–H5; formed C1–H5, N2–C3
barrier: 316 ± 3 kJ/mol
reaction energy: 70 ± 2 kJ/mol

reactant: CC/[CH:4]=[CH:3]/[N:2](S)N=[CH2:1]
product: CC[C:4]#[CH:3].S/[N:2]=N\[CH3:1]
bonds: broken N2–C3, C4–H5; formed C1–H5
barrier: 320 ± 2 kJ/mol
reaction energy: 131 ± 2 kJ/mol

* * *

reactant: O=Nn1os[n:4]c(C#[CH:3])s1.ON[C:2](Cl)=[CH2:1]
product: O=NN1OS[N:4]2C(=C=[CH:3][C:2](Cl)(NO)[CH2:1]2)S1
bonds: formed C1–N4, C2–C3
barrier: 159 ± 4 kJ/mol
reaction energy: -32 ± 4 kJ/mol

reactant: C=C(Cl)N[OH:1].O=Nn1osnc([C:3]#[CH:2])s1
product: C=C(Cl)N[O:1][C:3](c1nson(N=O)s1)=[CH2:2]
bonds: broken O1–H4; formed O1–C3, H4–C2
barrier: 206 ± 4 kJ/mol
reaction energy: -136 ± 4 kJ/mol

* * *

reactant: CC(/C(=C\[O:2][CH:3]=O)P(C)O)=[CH2:1]
product: C/C(=C(/C=[O:2])P(C)O)[CH2:1][CH:3]=O
bonds: broken O2–C3; formed C1–C3
barrier: 160 ± 3 kJ/mol
reaction energy: 5 ± 3 kJ/mol

* * *

reactant: CS[C@@]12C[C@@H](OC1=O)[NH:1][CH2:2][S:3]2
product: CS[C@@]1([SH:3])C[C@H]([N:1]=[CH2:2])OC1=O
bonds: broken N1–H4, C2–S3; formed S3–H4
barrier: 194 ± 3 kJ/mol
reaction energy: 54 ± 3 kJ/mol

reactant: CS[C@@]12C[C@@H:1]([NH:2]CS1)[O:3]C2=O
product: CSC1(C(=O)[OH:3])C[CH:1]=[N:2]CS1
bonds: broken C1–O3, N2–H4; formed O3–H4
barrier: 212 ± 3 kJ/mol
reaction energy: 22 ± 3 kJ/mol

reactant: CS[C@@]12C[C@@H:1]([NH:2]CS1)[O:3][C:4]2=O
product: CSC1(C[CH:1]=[O:3])SC[NH:2][C:4]1=O
bonds: broken C1–N2, O3–C4; formed N2–C4
barrier: 218 ± 3 kJ/mol
reaction energy: 10 ± 3 kJ/mol

reactant: CS[C@@:1]12C[C@@H](N[CH2:2][S:3]1)OC2=[O:4]
product: CS[C:1]1=C([OH:4])OC(N[CH:2]=[S:3])C1
bonds: broken C1–S3, C2–H5; formed O4–H5
barrier: 344 ± 9 kJ/mol
reaction energy: 72 ± 3 kJ/mol

reactant: CS[C@]12SC[NH:3][C@H:2](OC1=O)[CH2:1]2
product: CSC1([CH3:1])SC[N:3]=[CH:2]OC1=O
bonds: broken C1–C2, N3–H4; formed C1–H4
barrier: 429 ± 3 kJ/mol
reaction energy: 81 ± 3 kJ/mol

* * *

reactant: C[C@H]1C[C@H:1]([Cl:2])[C@@H:3](C)O1
product: CC1C[CH:1]=[C:3](C)O1.[ClH:2]
bonds: broken C1–Cl2, C3–H4; formed Cl2–H4
barrier: 238 ± 2 kJ/mol
reaction energy: 58 ± 2 kJ/mol

reactant: C[C@H]1O[C@@H](C)[CH2:1][C@@H:2]1[Cl:3]
product: C[C@H]1O[C@@H](C)[CH:1]=[CH:2]1.[ClH:3]
bonds: broken C1–H4, C2–Cl3; formed Cl3–H4
barrier: 250 ± 2 kJ/mol
reaction energy: 81 ± 2 kJ/mol

reactant: C[C@@H]1[C@@H](Cl)C[C@H:2]([CH3:1])[O:3]1
product: C[C@H]([C@@H](Cl)C[CH:2]=[CH2:1])[OH:3]
bonds: broken C1–H4, C2–O3; formed O3–H4
barrier: 281 ± 2 kJ/mol
reaction energy: 52 ± 2 kJ/mol

reactant: C[C@H]1C[C@H](Cl)[C@@H:1]([CH3:2])[O:3]1
product: C[C@@H](C[C@H](Cl)[CH:1]=[CH2:2])[OH:3]
bonds: broken C1–O3, C2–H4; formed O3–H4
barrier: 286 ± 2 kJ/mol
reaction energy: 57 ± 2 kJ/mol

reactant: C[C@H]1C[C@H:1](Cl)[C@@H:2](C)[O:3]1
product: CC(C/[C:1](Cl)=[CH:2]/C)[OH:3]
bonds: broken C1–H4, C2–O3; formed O3–H4
barrier: 366 ± 2 kJ/mol
reaction energy: 42 ± 2 kJ/mol

reactant: C[C@@H]1[C@@H](Cl)[CH2:2][C@H:1](C)[O:3]1
product: C[C@H]([C@@H](Cl)/[CH:2]=[CH:1]\C)[OH:3]
bonds: broken C1–O3, C2–H4; formed O3–H4
barrier: 375 ± 2 kJ/mol
reaction energy: 46 ± 2 kJ/mol

* * *

reactant: CC(C)/C(F)=[N:3]\[CH2:2][CH3:1]
product: CC(C)C(F)=[NH:3].[CH2:1]=[CH2:2]
bonds: broken C1–H4, C2–N3; formed N3–H4
barrier: 326 ± 2 kJ/mol
reaction energy: 74 ± 2 kJ/mol

reactant: C[CH2:1]/N=C(/F)[CH:2](C)[CH3:3]
product: C/[CH:1]=N/C(F)=[CH:2]/C.[CH4:3]
bonds: broken C1–H4, C2–C3; formed C3–H4
barrier: 342 ± 2 kJ/mol
reaction energy: 80 ± 2 kJ/mol

reactant: C[CH2:1]/N=C(/F)[CH:2](C)[CH3:3]
product: C/[CH:1]=N/C(F)=[CH:2]\C.[CH4:3]
bonds: broken C1–H4, C2–C3; formed C3–H4
barrier: 370 ± 2 kJ/mol
reaction energy: 82 ± 2 kJ/mol